Calculated relative energies of isomers, kcal/mol (gas phase, no zero-point energy; best shapes found; from a machine-learned potential)

C#CC(Cl)CC(=O)Cl < O=C(Cl)CC1=CC1Cl < C=C(Cl)OC1=CC1Cl < C[C-](Cl)/[O+]=C1C=C/1Cl
0, 11 ± 1, 43 ± 1, 101 ± 2